Isomers by computed energy, kJ/mol (gas phase, no zero-point energy; best shapes found)

N=CC(=S)CO < N=C(C=S)CO < OC[C@H]1[C@H]2SN21 < OC[C@@]12N[C@@H]1S2
0, 1 ± 2, 168 ± 2, 191 ± 2

N=C(/C=C(/N)C=O)C(=S)Cl < NC1=CC(C(=S)Cl)=NOC1 < N=C1CON=C(C(=S)Cl)C1 < NC1=CONC(C(=S)Cl)=C1 < N[C@@H]1C=C(C(=S)Cl)N2O[C@@H]12 < C=C(N)/C=C(\N=O)C(=S)Cl
0, 108 ± 3, 133 ± 3, 157 ± 3, 197 ± 3, 215 ± 3

CC(=O)/C=C\C(C)C < CC(C)=C/C=C(/C)O < C=C(C)/C=C\C(C)O < CC1(C)C=CC1(C)O
0, 17 ± 1, 63 ± 1, 83 ± 2

CC(=O)NCOCC(O)=S < CC(=O)N1COCC1(O)S < C/C(O)=N\COCC(=O)S
0, 9 ± 3, 53 ± 3

CC1(CBr)NO1 < C=C(CBr)ON < C/C(=C/Br)ON
0, 7 ± 2, 16 ± 2

C/N=C(\C)C(O)NC=O < C/N=C(\C)OCNC=O < C/N=C(/C)OCNC=O < C=N[C@@]1(C)OCN[C@H]1O < C=N[C@@H](O)[C@](C)(O)N=C < C=NC(C)(C=O)OCN
0, 27 ± 3, 28 ± 3, 74 ± 3, 90 ± 3, 122 ± 3